Calculated reactions, lowest barriers found (gas phase, electronic energies; products in contact; from a machine-learned potential, ±0.8 kcal/mol)

{
 "reactant": "CC1=C(Cl)C(C)NC(=S)N1C",
 "reactions_kcal_mol": [
  {
   "product": "CC1=C(Cl)C(C)N=C(S)N1C",
   "barrier": 36.8,
   "reaction_energy": 14.6,
   "type": "[1,3] hydrogen shift"
  },
  {
   "product": "C/C=C(Cl)\\C(C)=[N+](\\C)C(=N)[S-]",
   "barrier": 55.3,
   "reaction_energy": 42.3,
   "type": "ring opening"
  },
  {
   "product": "CC1=[N+](C)C([S-])=N[C@H](C)[C@H]1Cl",
   "barrier": 64.9,
   "reaction_energy": 29.6,
   "type": "hydrogen shift"
  },
  {
   "product": "CC1=[N+](C)C([S-])=N[C@H](C)[C@@H]1Cl",
   "barrier": 67.0,
   "reaction_energy": 30.4,
   "type": "hydrogen shift"
  },
  {
   "product": "Cc1cc(C)[n+](C)c(=S)[nH]1.[Cl-]",
   "barrier": 86.3,
   "reaction_energy": 11.5,
   "type": "loss of chloride"
  }
 ]
}

* * *

{
 "reactant": "N#CC1=C2[C@H]1[C@]2(N)O",
 "reactions_kcal_mol": [
  {
   "product": "N#CC1=CC/1=C(/N)O",
   "barrier": 22.1,
   "reaction_energy": -16.7,
   "type": "ring opening"
  }
 ]
}